Lowest calculated barriers found (gas phase, electronic energies; products apart; closed-shell steps only; ±0.7 kcal/mol)

CS(=O)NC(=S)NCO
* C[S+](O)/N=C(\[S-])NCO, barrier 38.6 kcal/mol; reaction energy 5.5 kcal/mol
* CS(=O)N/C(S)=N\CO, barrier 41.3 kcal/mol; reaction energy 17.0 kcal/mol
* CS(=O)/N=C(\[S-])[NH2+]CO, barrier 51.1 kcal/mol; reaction energy 26.8 kcal/mol
* C=NC(=S)NS(C)=O.O, barrier 52.7 kcal/mol; reaction energy 24.6 kcal/mol


N/N=C1/N=CC(=O)O1
* N=N/C(O)=N/C=C=O, barrier 45.4 kcal/mol; reaction energy 32.1 kcal/mol
* NN=C=NC1OC1=O, barrier 56.1 kcal/mol; reaction energy 49.8 kcal/mol
* NN1C(=O)C=NC1=O, barrier 73.9 kcal/mol; reaction energy -7.5 kcal/mol
* [C-]#[N+]/C(=N/N)OC=O, barrier 83.8 kcal/mol; reaction energy 33.5 kcal/mol
* N/N=C1/[NH+]=C=C([O-])O1, barrier 86.4 kcal/mol; reaction energy 37.0 kcal/mol


CC1OCNC(C)(C)C1=N
* C=NC(C)(C)C(=N)C(C)O, barrier 63.9 kcal/mol; reaction energy 10.1 kcal/mol
* C[C@@H]1OCN2C(C)(C)[C@@]12N, barrier 72.9 kcal/mol; reaction energy 11.4 kcal/mol
* C=C(C)C(=N)C(C)OCN, barrier 75.2 kcal/mol; reaction energy 13.8 kcal/mol
* C=NC(C)(C)C(=N)C(C)=O.[H][H], barrier 76.5 kcal/mol; reaction energy 31.6 kcal/mol
* CC(C)NCOC(C)C#N, barrier 104.4 kcal/mol; reaction energy 4.1 kcal/mol


CN(C)NC(=S)NS(C)(=O)=O
* CN(C)/N=C(/S)NS(C)(=O)=O, barrier 34.8 kcal/mol; reaction energy 10.1 kcal/mol
* CN(C)N=C=S.CS(=N)(=O)O, barrier 53.4 kcal/mol; reaction energy 45.7 kcal/mol


C[C@@H]1O[C@H]2N[C@H](O)[C@@H]1C=C2N
* C[C@@H]1O[C@@H](N)C(N)=C[C@H]1C=O, barrier 41.1 kcal/mol; reaction energy 0.5 kcal/mol
* C[C@@H]1O[C@H]2N[C@@H]3O[C@@]2(N)C[C@H]13, barrier 46.7 kcal/mol; reaction energy 1.2 kcal/mol
* C[C@H](O)[C@H]1C=C(N)C=N[C@@H]1O, barrier 53.6 kcal/mol; reaction energy 3.3 kcal/mol
* C[C@H]1C=C[C@@H](N)[C@H](NC=O)O1, barrier 66.3 kcal/mol; reaction energy -3.5 kcal/mol
* C[C@H]1C=C[C@@H](N)[C@H](/N=C/O)O1, barrier 75.0 kcal/mol; reaction energy 6.0 kcal/mol
* C[C@@H]1OC=N[C@H](O)[C@@H]1/C=C/N, barrier 84.7 kcal/mol; reaction energy 4.2 kcal/mol


C[C@@H]1CC(N)(N)[C@H]1Cl
* C[C@@H]1C[C@H]1C(N)(N)Cl, barrier 42.5 kcal/mol; reaction energy 2.2 kcal/mol
* CC(CCl)CC(=N)N, barrier 57.1 kcal/mol; reaction energy -14.0 kcal/mol
* C[C@@H]1CC(=N)[C@H]1Cl.N, barrier 59.8 kcal/mol; reaction energy 16.0 kcal/mol
* CC1=CC(N)(N)C1.Cl, barrier 60.0 kcal/mol; reaction energy 25.2 kcal/mol
* C[C@@H]1C[C@](N)([NH3+])[C-]1Cl, barrier 67.4 kcal/mol; reaction energy 62.3 kcal/mol
* C=CC.NC(N)=CCl, barrier 71.0 kcal/mol; reaction energy 20.1 kcal/mol
* C[C@@H]1C=C(N)[C@H]1Cl.N, barrier 73.6 kcal/mol; reaction energy 19.1 kcal/mol
* C[C@@H]1[C@@H](Cl)CC1(N)N, barrier 75.6 kcal/mol; reaction energy 0.8 kcal/mol


COC(=O)NC(=S)NC(C)=O
* COC(=O)N/C(S)=N\C(C)=O, barrier 32.8 kcal/mol; reaction energy 9.3 kcal/mol
* COC(=O)/N=C(/S)NC(C)=O, barrier 33.4 kcal/mol; reaction energy 8.8 kcal/mol
* CC(=N)O.COC(=O)N=C=S, barrier 37.2 kcal/mol; reaction energy 31.3 kcal/mol
* CC(=O)N=C=S.COC(=N)O, barrier 44.2 kcal/mol; reaction energy 36.9 kcal/mol
* CC(=O)N=C=S.COC(N)=O, barrier 59.8 kcal/mol; reaction energy 19.1 kcal/mol


C#C/C(O)=C(\O)CCl
* C=C=C(O)C(=O)CCl, barrier 37.6 kcal/mol; reaction energy -12.6 kcal/mol